Lowest calculated barriers found (gas phase, electronic energies; products apart; from a machine-learned potential)

reaction, reaction energy, barrier (kJ/mol)
CC#CC(P)=C=C(N)O>>CC#CC(P)=C=C=O.N,+46 ± 3,168 ± 3
CC#CC(P)=C=C(N)O>>C/C=C1C(P)=C\1C(=N)O,-28 ± 3,194 ± 3
CC#CC(P)=C=C(N)O>>CC#CC(P)=C=C=N.O,+79 ± 3,266 ± 3
C=C1CN(S)CCC1=O>>C=C1C[NH+]([S-])CCC1=O,+33 ± 3,159 ± 3
C=C1CN(S)CCC1=O>>C=C(C)C(=O)C/C=N/S,+10 ± 3,240 ± 3
C=C1CN(S)CCC1=O>>C=CN(S)CC(=C)C=O,+72 ± 3,296 ± 3
BC1CN(C(C)(O)O)O1>>C=NC(C)(O)O.[BH3-]C#[O+],-195 ± 3,166 ± 9
BC1CN(C(C)(O)O)O1>>BC1CN(C(C)=O)O1.O,+8 ± 3,195 ± 3